Substitution at carbon: 4 computed examples (gas phase, electronic energies; relative to the pair in contact; products in contact; closed-shell steps only; from a machine-learned potential, ±0.6 kcal/mol)

(barrier, reaction energy; kcal/mol)
- C=[N+]([O-])[O-].CS(=O)(=O)CO → C=[N+]([O-])OC.O=S([O-])CO: 66.8, 13.6
- C=[N+]([O-])[O-].CSCF → C=[N+]([O-])OC.FC[S-]: 34.1, 16.9
- C=[N+]([O-])[O-].CSCF → C=[N+]([O-])OCSC.[F-]: 32.2, 16.6
- C=[N+]([O-])[O-].CSCF → C=[N+]([O-])OCF.C[S-]: 71.5, 14.9